Calculated reactions (gas phase, electronic energies; closed-shell steps only; from a machine-learned potential)

Reactions of BON(F)OSC(C)OF
- BF.CC(OF)SON=O: activation energy 75 ± 3 kJ/mol
- BON(F)OSOC(C)F: activation energy 115 ± 3 kJ/mol
- BON(F)OSC(C)=O.F: activation energy 183 ± 3 kJ/mol
- BON(F)OSC(F)OC: activation energy 216 ± 3 kJ/mol

Reactions of C[C@H]1OC(=O)[C@](C)(Cl)CS1
- C[C@H]1OC(=O)[C@](C)(CCl)S1: activation energy 198 ± 3 kJ/mol
- C=CSCC(C)(Cl)C(=O)O: activation energy 208 ± 3 kJ/mol
- C=C1CSC(C)OC1=O.Cl: activation energy 230 ± 3 kJ/mol
- CC(=O)SCC(C)(Cl)C=O: activation energy 260 ± 3 kJ/mol
- CCOC(=O)C(C)(Cl)C=S: activation energy 308 ± 9 kJ/mol
- C=COC(=O)C(C)(Cl)CS: activation energy 317 ± 3 kJ/mol
- CC(=S)OC(=O)C(C)(C)Cl: activation energy 343 ± 9 kJ/mol

Reactions of CCCCCN=C(C)C
- C=CCC.C=NC(C)C: activation energy 253 ± 3 kJ/mol
- C=C(C)NCCCCC: activation energy 272 ± 3 kJ/mol
- C=NC(=C)C.CCCC: activation energy 339 ± 3 kJ/mol
- C.C=CCCN=C(C)C: activation energy 405 ± 9 kJ/mol

Reactions of C=C1CN[C@H](C)[C@@]1(F)C#N
- C=CNC/C(C)=C(/F)C#N: activation energy 259 ± 3 kJ/mol
- CC1=CN[C@H](C)[C@@]1(F)C#N: activation energy 293 ± 9 kJ/mol
- C=CNCC(=C)C(F)=C=N: activation energy 293 ± 3 kJ/mol
- C=C(C)C(F)(C#N)C(C)=N: activation energy 322 ± 3 kJ/mol
- C#CCNC(C)C(F)=C=N: activation energy 350 ± 3 kJ/mol
- C[C@H]1N2C[C@]2(C)[C@]1(F)C#N: activation energy 390 ± 3 kJ/mol
- C=C1CN2C(=N)[C@]1(F)[C@H]2C: activation energy 402 ± 3 kJ/mol
- C[C@]12CN[C@H](C1)[C@@]2(F)C#N: activation energy 427 ± 3 kJ/mol

Reactions of CCC(=O)C(=C=C(C)Cl)ON
- CCC(=O)C#CC(C)Cl.N=O: activation energy 234 ± 3 kJ/mol
- C=C(Cl)C1=C(ON)C1(O)CC: activation energy 249 ± 3 kJ/mol
- CC(Cl)C#CON.CC=C=O: activation energy 338 ± 3 kJ/mol

Reactions of C#CC1(SC)CC(C)=C1O
- C=C=C(CC(C)=C=O)SC: activation energy 151 ± 3 kJ/mol
- C=C=C1CC(C)=C1O.C=S: activation energy 173 ± 3 kJ/mol
- C#C[C@]1(SC)C[C@H](C)C1=O: activation energy 286 ± 3 kJ/mol
- C#CC(CC(C)=C=O)SC: activation energy 321 ± 3 kJ/mol